Easiest reactions found, calculated (electronic energies, gas phase; products apart; closed-shell steps only)

reaction, barrier, reaction energy (kcal/mol)
CCC[C@@]1(S)C[C@@H]1CC >> CCCC(=S)C(C)CC  55.1 ± 0.6  -10.6 ± 0.6
CCC[C@@]1(S)C[C@@H]1CC >> CCCCC(=S)CCC  56.3 ± 0.6  -9.1 ± 0.6
CCC[C@@]1(S)C[C@@H]1CC >> C/C=C/C(C)(S)CCC  81.3 ± 2.1  -6.2 ± 0.6
CCC[C@@]1(S)C[C@@H]1CC >> CCC.CCC1CC1=S  85.8 ± 0.7  31.3 ± 0.6
S=C1COC1CBr >> BrC[C@@H]1O[C@@H]2S[C@H]12  47.6 ± 0.5  2.6 ± 0.5
S=C1COC1CBr >> [S-][C@@H]1C=[O+][C@@H]1CBr  47.9 ± 0.5  44.5 ± 0.5
S=C1COC1CBr >> BrC[C@@]12OC[C@@H]1S2  48.3 ± 0.5  2.8 ± 0.5
S=C1COC1CBr >> BrC[C@@H]1O[C@H]2S[C@@H]12  48.5 ± 0.5  3.2 ± 0.5
S=C1COC1CBr >> BrC[C@@]12CO[C@@H]1S2  54.3 ± 0.5  4.0 ± 0.5
S=C1COC1CBr >> S=C1COC(Br)C1  56.1 ± 2.1  -22.5 ± 0.5
S=C1COC1CBr >> BrC[C@@H]1O[C@]12CS2  57.4 ± 2.1  7.5 ± 0.5
S=C1COC1CBr >> Br.C=C1OCC1=S  61.7 ± 0.5  14.6 ± 0.5
S=C1COC1CBr >> OCC(=S)/C=C/Br  65.4 ± 0.5  -9.7 ± 0.5
S=C1COC1CBr >> BrC[C@@H]1S[C@@]12CO2  72.0 ± 0.5  7.8 ± 0.5
CN1Cc2noc1c2C#CCl >> C[N+]1=C=C(C#CCl)/C(=N\[O-])C1  2.1 ± 2.2  -86.0 ± 2.2
C=C(C)C(N)CNN >> CC1(C)NNCC1N  55.1 ± 0.6  -16.6 ± 0.6
C=C(C)C(N)CNN >> C=C(C)C(N)C=N.N  65.6 ± 0.6  -13.5 ± 0.6
C=C(C)C(N)CNN >> C=C(C)CN.C=NN  91.9 ± 0.6  14.0 ± 0.6
NC1=C(Cl)CC1(O)Br >> Br.NC1=C(Cl)CC1=O  19.7 ± 0.6  6.7 ± 0.6
NC1=C(Cl)CC1(O)Br >> C=C(Cl)/C(N)=C(/O)Br  38.6 ± 0.6  1.2 ± 0.6
NC1=C(Cl)CC1(O)Br >> N[C@@]1(Br)C(=O)C[C@@H]1Cl  58.6 ± 0.6  -8.1 ± 0.6
NC1=C(Cl)CC1(O)Br >> N=C=C(Cl)CC(O)Br  97.8 ± 0.6  8.9 ± 0.6
ONCF >> C=NO.F  50.9 ± 0.3  4.6 ± 0.3
ONCF >> N=CF.O  65.8 ± 0.3  -29.1 ± 0.3
ONCF >> OCNF  73.8 ± 0.3  10.6 ± 0.3
ONCF >> O/N=C\F.[H][H]  100.4 ± 0.3  26.1 ± 0.3